Calculated reaction path (gas phase, electronic energies; machine-learned potential, ±0.6 kcal/mol)

CCNC(F)(C=N)SC → CC/N=C(/C=N)SC.F (loss of hydrogen fluoride)

20
reactant, positions in Å
C 2.428 0.447 1.096
C 1.387 0.992 0.140
N 0.480 -0.072 -0.266
C -0.614 0.260 -1.054
F -0.304 1.154 -2.100
C -1.229 -0.937 -1.724
N -0.941 -2.118 -1.361
S -1.940 1.146 -0.154
C -2.090 0.021 1.247
H 1.963 0.067 2.002
H 2.984 -0.372 0.637
H 3.138 1.225 1.365
H 0.789 1.767 0.622
H 1.870 1.446 -0.728
H 0.929 -0.922 -0.580
H -1.927 -0.673 -2.517
H -1.461 -2.794 -1.916
H -2.034 -1.008 0.907
H -1.305 0.207 1.972
H -3.064 0.209 1.689

20
transition state, 39.6 kcal/mol above the reactant
C 1.762 -0.837 1.339
C 1.363 0.315 0.433
N 0.474 -0.128 -0.628
C -0.805 -0.046 -0.792
F -0.147 0.782 -2.850
C -1.345 -0.731 -2.006
N -0.930 -1.921 -2.204
S -2.068 0.559 0.193
C -1.395 1.478 1.589
H 0.893 -1.248 1.851
H 2.222 -1.637 0.762
H 2.477 -0.491 2.083
H 0.897 1.114 0.995
H 2.235 0.737 -0.062
H 0.895 -0.368 -1.528
H -2.160 -0.227 -2.513
H -1.390 -2.316 -3.019
H -0.820 0.842 2.256
H -0.823 2.338 1.259
H -2.282 1.826 2.114

20
product, +5.3 kcal/mol relative to the reactant
C 1.409 -0.750 1.385
C 1.289 0.404 0.402
N 0.456 0.031 -0.736
C -0.800 -0.148 -0.678
F 1.843 0.021 -2.977
C -1.477 -0.683 -1.903
N -1.134 -1.822 -2.346
S -2.005 0.065 0.597
C -1.416 1.368 1.698
H 0.444 -1.002 1.822
H 1.789 -1.634 0.877
H 2.098 -0.487 2.186
H 0.916 1.300 0.893
H 2.269 0.646 -0.005
H 1.304 -0.060 -2.200
H -2.252 -0.051 -2.337
H -1.662 -2.052 -3.185
H -0.640 1.019 2.373
H -1.081 2.230 1.131
H -2.295 1.647 2.274

Changing bonds at start, saddle and product (Å; atoms numbered as listed): N3-H15 1.01, 1.02, 1.69; C4-F5 1.41, 2.31, 3.51; F5-H15 2.85, 2.04, 0.95